[3+1] cycloaddition, calculated (electronic energies, gas phase; relative to separate molecules)

barrier in kcal/mol
CP(C)c1ccco1.O=[O+][O-] | CP1(C)(c2ccco2)OOO1 | -1.6 ± 0.8
CS(=O)C=O.O=[O+][O-] | CS1(=O)(C=O)OOO1 | 8.3 ± 2.2
C#[N+][O-].CP(C)c1ccco1 | CP1(C)(c2ccco2)C=NO1 | 10.7 ± 0.8
CS(=O)c1ccco1.O=[O+][O-] | CS1(=O)(c2ccco2)OOO1 | 10.3 ± 0.8
CP(C)C=O.O=[O+][O-] | CP1(C)(C=O)OOO1 | -2.5 ± 0.8